Dissociation: 6 computed examples (gas phase, no zero-point energy; products in contact; closed-shell steps only; from a machine-learned potential)

(barrier, reaction energy; kcal/mol)
NC1(Cl)CCN1 → NC1=[NH+]CC1.[Cl-]: 7.5 ± 0.4, -1.2 ± 0.4
C#CO/C=C(\C)ONS → C#CO/C=C(\C)[O-].N=[SH+]: 15.0 ± 2.1, 8.9 ± 2.1
C=C(OCN)C(N)(O)Cl → C=C(OCN)C(=[NH2+])O.[Cl-]: 18.1 ± 0.6, -4.2 ± 0.6
CN(OS)ONN → CN([O-])OS.N=[NH2+]: 20.4 ± 2.1, 14.5 ± 2.1
C=NCO/C(O)=N/S → C=[N+]=C.[O-]/C(O)=N/S: 52.2 ± 0.6, 50.2 ± 0.6
C=C(ON)/C(N)=N/C → C=C=C(N)[N-]C.[NH2+]=O: 67.7 ± 2.1, 66.7 ± 2.1